Easiest reactions found, calculated (gas phase, electronic energies; reactants and products apart; closed-shell steps only; from a machine-learned potential)

**CC(=C=C=O)OC1C=C1**
1. CC(=O)C(=C=O)C1C=C1; barrier 14.2 ± 0.4 kcal/mol, ΔE = -23.9 ± 0.4 kcal/mol  ([3,3] sigmatropic shift)

**CC1OOCCN1N=N**
1. CC1NCCOO1.N#N; barrier 35.0 ± 0.6 kcal/mol, ΔE = -61.9 ± 0.6 kcal/mol  (loss of nitrogen)
2. C=COOCC/N=N/N; barrier 62.9 ± 0.7 kcal/mol, ΔE = 16.4 ± 0.6 kcal/mol

**C[C@@]1(Cl)C[C@]1(C)N**
1. C=C(C)C(C)=N.Cl; barrier 26.7 ± 0.5 kcal/mol, ΔE = 0.4 ± 0.5 kcal/mol  (loss of hydrogen chloride)
2. C=C1CC1(C)N.Cl; barrier 62.8 ± 0.5 kcal/mol, ΔE = 29.9 ± 0.5 kcal/mol  (loss of hydrogen chloride)
3. CC1=CC1(C)N.Cl; barrier 68.1 ± 0.5 kcal/mol, ΔE = 38.2 ± 0.5 kcal/mol  (loss of hydrogen chloride)
4. CC(=N)C(C)(C)Cl; barrier 71.7 ± 0.5 kcal/mol, ΔE = -16.6 ± 0.5 kcal/mol
5. C=C1CC1(C)Cl.N; barrier 73.2 ± 0.5 kcal/mol, ΔE = 27.7 ± 0.5 kcal/mol  (loss of ammonia)

**C[C@H]1C[SiH2]C[C@]1(C)N**
1. C=C1C[SiH2]CC1C.N; barrier 72.5 ± 0.6 kcal/mol, ΔE = 15.1 ± 0.6 kcal/mol  (loss of ammonia)
2. CC1=C(C)C[SiH2]C1.N; barrier 76.2 ± 0.6 kcal/mol, ΔE = 10.0 ± 0.6 kcal/mol  (loss of ammonia)
3. C=C(N)C(C)C[SiH2]C; barrier 79.2 ± 0.6 kcal/mol, ΔE = 10.1 ± 0.6 kcal/mol
4. C.CC1C[SiH2]CC1=N; barrier 84.7 ± 2.1 kcal/mol, ΔE = 11.9 ± 0.6 kcal/mol  (loss of methane)
5. C[SiH2]CC(C)C(C)=N; barrier 89.4 ± 0.6 kcal/mol, ΔE = 4.8 ± 0.6 kcal/mol

**C[C@H]1CC[C@@H](O)/C1=C/N**
1. CC(/C=C\N)CCC=O; barrier 66.3 ± 0.6 kcal/mol, ΔE = 9.1 ± 0.6 kcal/mol
2. C[C@H]1CC[C@@H](O)[C@H]1C=N; barrier 73.0 ± 0.6 kcal/mol, ΔE = 0.2 ± 0.6 kcal/mol  ([1,3] hydrogen shift)
3. C[C@H]1CC[C@@H](O)[C@@H]1C=N; barrier 73.4 ± 0.6 kcal/mol, ΔE = -1.2 ± 0.6 kcal/mol  ([1,3] hydrogen shift)
4. C[C@H]1CC[C@H]2O[C@@]12CN; barrier 76.4 ± 0.6 kcal/mol, ΔE = 10.4 ± 0.6 kcal/mol
5. C.N=CC1=CCCC1O; barrier 83.3 ± 0.6 kcal/mol, ΔE = 19.2 ± 0.6 kcal/mol  (loss of methane)
6. CCC(C)/C(C=O)=C\N; barrier 86.9 ± 0.6 kcal/mol, ΔE = -0.8 ± 0.6 kcal/mol
7. C/C=C(/C=N)C(O)CC; barrier 87.7 ± 2.1 kcal/mol, ΔE = 9.8 ± 0.6 kcal/mol

**N#CC#CC(=O)N1CC1**
1. C=C/N=C(\O)C#CC#N; barrier 55.4 ± 0.6 kcal/mol, ΔE = -7.5 ± 0.6 kcal/mol

**CCSC(=O)OCP(N)ON**
1. CCSC(=O)NOP(N)CO; barrier 55.1 ± 0.8 kcal/mol, ΔE = -0.1 ± 0.8 kcal/mol
2. C=C.NOP(N)COC(O)=S; barrier 57.0 ± 0.8 kcal/mol, ΔE = 32.3 ± 0.8 kcal/mol  (loss of ethylene)
3. CCSC(=O)OCP=N.NO; barrier 62.1 ± 0.8 kcal/mol, ΔE = 45.4 ± 0.8 kcal/mol
4. CCSC(=O)O/C=P/ON.N; barrier 65.5 ± 0.8 kcal/mol, ΔE = 40.2 ± 0.8 kcal/mol  (loss of ammonia)
5. C=C.NOP(N)COC(=O)S; barrier 77.0 ± 0.8 kcal/mol, ΔE = 27.6 ± 0.8 kcal/mol  (loss of ethylene)
6. CCSC(=O)OC.N=PON; barrier 79.9 ± 0.8 kcal/mol, ΔE = 18.5 ± 0.8 kcal/mol

**C=C=C1OS1.ONCC1C=C1**
1. C#C[C@]1([C@@H]2C[C@H]2CNO)OS1; barrier 16.3 ± 0.8 kcal/mol, ΔE = -64.2 ± 0.8 kcal/mol  (addition)

**CCCC(=S)C1=CCO1**
1. C=CC(=O)C(=S)CCC; barrier 31.4 ± 0.6 kcal/mol, ΔE = -22.9 ± 0.6 kcal/mol  (ring opening)
2. CCC/C([S-])=C1/CC=[O+]1; barrier 53.0 ± 0.7 kcal/mol, ΔE = 30.1 ± 2.1 kcal/mol  ([1,2] hydrogen shift)
3. C=C.C=C(S)C1=CCO1; barrier 53.4 ± 0.6 kcal/mol, ΔE = 30.4 ± 0.6 kcal/mol  (loss of ethylene)
4. CCC/C([S-])=C1\CC=[O+]1; barrier 55.2 ± 0.7 kcal/mol, ΔE = 33.4 ± 2.1 kcal/mol  ([1,2] hydrogen shift)
5. CCC/C(S)=C1\C=CO1; barrier 61.4 ± 0.6 kcal/mol, ΔE = 6.5 ± 0.6 kcal/mol  ([1,5] hydrogen shift)
6. CC/C=C(\S)C1=CCO1; barrier 65.0 ± 0.6 kcal/mol, ΔE = 2.6 ± 0.6 kcal/mol  ([1,3] hydrogen shift)
7. CCCC1=[S+]C/1=C/C[O-]; barrier 68.8 ± 2.2 kcal/mol, ΔE = 62.7 ± 2.1 kcal/mol

**C=C1N=C(N)S[C@H](NN)[C@H]1Cl**
1. C=C(NC(N)=S)C(Cl)/C=N/N; barrier 33.0 ± 0.8 kcal/mol, ΔE = 2.4 ± 0.8 kcal/mol
2. C=C1NC(=N)S[C@H](NN)[C@H]1Cl; barrier 47.2 ± 0.8 kcal/mol, ΔE = 5.5 ± 0.8 kcal/mol  ([1,3] hydrogen shift)
3. CC(=C/Cl)/N=C(/N)S/C=N/N; barrier 50.0 ± 0.8 kcal/mol, ΔE = 13.4 ± 0.8 kcal/mol
4. C=C(N=C=N)[C@H](Cl)[C@H](S)NN; barrier 65.6 ± 0.8 kcal/mol, ΔE = 24.6 ± 0.8 kcal/mol
5. C=C(/N=C/N)C(Cl)C(=S)NN; barrier 75.5 ± 0.8 kcal/mol, ΔE = 2.0 ± 0.8 kcal/mol

**C=C(OC)C(CO)C(=O)CO**
1. C=C(/C=C(/O)CO)OC.C=O; barrier 42.7 ± 0.4 kcal/mol, ΔE = 31.2 ± 0.4 kcal/mol  (loss of formaldehyde)
2. C=O.CO/C(C)=C\C(=O)CO; barrier 43.1 ± 0.4 kcal/mol, ΔE = 19.2 ± 0.4 kcal/mol  (loss of formaldehyde)
3. CO[C@]1(C)OCC(=O)[C@H]1CO; barrier 49.0 ± 0.5 kcal/mol, ΔE = -10.5 ± 0.5 kcal/mol
4. CO[C@]1(C)OCC(=O)[C@@H]1CO; barrier 50.0 ± 0.4 kcal/mol, ΔE = -13.8 ± 0.4 kcal/mol
5. C=C(OC)C(=C)C(=O)CO.O; barrier 55.3 ± 0.4 kcal/mol, ΔE = 14.2 ± 0.4 kcal/mol  (loss of water)
6. C=C(OC)/C(CO)=C(/O)CO; barrier 74.7 ± 0.4 kcal/mol, ΔE = 10.8 ± 0.4 kcal/mol  ([1,3] hydrogen shift)
7. C=C(OC)C(C=O)CO.C=O; barrier 99.7 ± 2.0 kcal/mol, ΔE = 28.8 ± 0.4 kcal/mol  (loss of formaldehyde)

**C=N[C@](C)(O)[C@@H](C)NO**
1. C=N.CC(=O)C(C)NO; barrier 44.4 ± 0.6 kcal/mol, ΔE = 13.1 ± 0.6 kcal/mol
2. C/C=N\O.C/N=C(/C)O; barrier 48.9 ± 0.6 kcal/mol, ΔE = 1.2 ± 0.6 kcal/mol
3. C=NC(C)(O)C(C)=N.O; barrier 58.7 ± 0.6 kcal/mol, ΔE = -31.6 ± 0.6 kcal/mol  (loss of water)
4. C=N[C@]1(C)O[C@@H]1NC.O; barrier 66.7 ± 0.6 kcal/mol, ΔE = -6.6 ± 0.6 kcal/mol  (loss of water)
5. C=N/C(C)=C(/C)NO.O; barrier 69.0 ± 0.7 kcal/mol, ΔE = 11.4 ± 0.6 kcal/mol  (loss of water)